Calculated relative energies of isomers, eV (gas phase, electronic energies; best shapes found; ±0.03 eV)

| isomer | energy |
|---|---|
| CC(S)OC(=S)N(C)C | 0.00 |
| C[C@H]1O[C@H](N(C)C)SS1 | 0.38 |
| C=COC(SS)N(C)C | 1.18 |

---

| isomer | energy |
|---|---|
| C[C@H]1COC[C@@](C)(Cl)N1C | 0.00 |
| CC(C)N(C)C(C)(Cl)C=O | 0.05 |
| CC(C=O)N(C)C(C)(C)Cl | 0.16 |
| C=C(C)N(C)C(C)(Cl)CO | 0.37 |
| C=C(Cl)COCC(C)NC | 1.02 |